Calculated reaction path (gas phase, electronic energies; from a machine-learned potential, ±0.6 kcal/mol)

B[C@H]1C(=S)[C@H]2O[C@]21C → B/C=C(/C)OC=C=S

15
reactant, positions in Å
B -0.50 2.03 -0.55
C 0.44 0.83 -0.23
C 0.88 0.66 1.25
S 1.91 1.42 2.21
C 0.15 -0.64 1.34
O -1.20 -0.38 0.90
C -0.19 -0.57 -0.09
C -0.38 -1.62 -1.13
H -0.16 3.13 -0.28
H -1.55 1.84 -1.08
H 1.35 0.87 -0.84
H 0.30 -1.46 2.03
H -1.10 -1.28 -1.87
H 0.56 -1.82 -1.63
H -0.75 -2.53 -0.67

15
transition state, 19.2 kcal/mol above the reactant
B -0.62 2.08 -0.12
C 0.16 0.84 -0.61
C 0.57 0.54 1.04
S 2.02 1.01 1.66
C -0.42 -0.35 1.41
O -1.38 -0.57 0.40
C -0.37 -0.48 -0.54
C 0.16 -1.71 -1.16
H -0.05 3.12 -0.11
H -1.74 1.96 0.26
H 1.08 0.94 -1.16
H -0.50 -0.92 2.32
H -0.33 -1.84 -2.13
H 1.23 -1.61 -1.34
H -0.05 -2.57 -0.55

15
product, -5.0 kcal/mol relative to the reactant
B 0.12 1.73 0.20
C -0.03 0.70 -0.99
C 0.44 0.54 2.30
S 1.45 1.05 3.34
C -0.45 0.09 1.41
O -0.14 -0.99 0.62
C -0.10 -0.60 -0.73
C -0.13 -1.78 -1.63
H 1.22 2.10 0.48
H -0.77 2.48 0.48
H 0.01 1.01 -2.02
H -1.49 0.38 1.48
H -1.05 -2.35 -1.51
H -0.04 -1.46 -2.67
H 0.70 -2.45 -1.40

Changing bonds at start, saddle and product (Å; atoms numbered as listed): C2-C3 1.55, 1.72, 3.33; C5-C7 1.48, 1.95, 2.27


CC(=N)[C@@H](C)[C@@](C)(F)S → CC(=N)C(C)C(C)=S.F (loss of hydrogen fluoride)

21
reactant, positions in Å
C -1.35 1.24 1.62
C -0.10 0.54 1.17
N 0.76 0.01 1.94
C 0.13 0.48 -0.34
C 1.58 0.77 -0.69
C -0.35 -0.87 -0.89
C 0.51 -2.06 -0.52
F -1.62 -1.09 -0.34
S -0.52 -0.86 -2.69
H -2.22 0.77 1.17
H -1.45 1.21 2.70
H -1.33 2.28 1.29
H 0.48 0.12 2.91
H -0.51 1.24 -0.80
H 1.75 0.67 -1.76
H 1.84 1.78 -0.38
H 2.24 0.08 -0.16
H 1.47 -2.00 -1.02
H 0.67 -2.07 0.56
H 0.00 -2.97 -0.82
H -1.25 0.26 -2.75

21
transition state, 43.3 kcal/mol above the reactant
C -1.25 1.34 1.53
C -0.04 0.56 1.11
N 0.75 -0.06 1.89
C 0.24 0.54 -0.38
C 1.73 0.78 -0.68
C -0.14 -0.76 -1.06
C 0.39 -2.04 -0.53
F -1.88 -0.88 -0.56
S -0.58 -0.68 -2.75
H -2.14 0.95 1.03
H -1.39 1.29 2.61
H -1.14 2.38 1.23
H 0.44 0.04 2.86
H -0.34 1.32 -0.87
H 1.92 0.73 -1.75
H 2.00 1.77 -0.32
H 2.34 0.05 -0.15
H 1.42 -2.12 -0.89
H 0.41 -2.06 0.56
H -0.17 -2.87 -0.94
H -1.83 -0.81 -1.75

21
product, 2.6 kcal/mol relative to the reactant
C -1.01 2.07 1.02
C 0.12 1.08 0.97
N 0.72 0.59 1.97
C 0.54 0.63 -0.43
C 2.04 0.38 -0.53
C -0.28 -0.60 -0.76
C 0.18 -1.89 -0.15
F -2.54 -3.46 -1.57
S -1.59 -0.49 -1.72
H -1.86 1.70 0.43
H -1.33 2.25 2.04
H -0.70 3.01 0.57
H 0.33 0.96 2.84
H 0.24 1.41 -1.13
H 2.30 -0.01 -1.51
H 2.57 1.32 -0.39
H 2.37 -0.31 0.24
H 1.08 -2.22 -0.68
H 0.47 -1.72 0.89
H -0.58 -2.66 -0.22
H -2.32 -2.55 -1.68

Changing bonds at start, saddle and product (Å; atoms numbered as listed): C6-F8 1.40, 1.81, 3.73; S9-H21 1.34, 1.61, 2.19; F8-H21 2.79, 1.19, 0.94